Loss of carbon dioxide: 8 computed examples (gas phase, no zero-point energy; products apart; machine-learned potential)

(reaction energy; kJ/mol)
C=C(OCO)OC(=O)O>>CC(=O)OCO.O=C=O  -157 ± 2
COCCOC(=O)O>>COCCO.O=C=O  -8 ± 1
COC(=O)COC(=O)O>>COC(=O)CO.O=C=O  -13 ± 2
O=C(O)OCCCl>>O=C=O.OCCCl  -7 ± 2
CC(C)(C)COC(=O)O>>CC(C)(C)CO.O=C=O  5 ± 2
C#CCOC(=O)O>>C#CCO.O=C=O  -6 ± 1
O=C(O)CCOC(=O)O>>O=C(O)CCO.O=C=O  -10 ± 2
NC(CCCS)OC(=O)O>>NC(O)CCCS.O=C=O  8 ± 3